Loss of acetylene: 10 computed examples (electronic energies, gas phase; products apart, ions in contact; closed-shell steps only; machine-learned potential, ±0.6 kcal/mol)

(reaction energy; kcal/mol)
- C#CC1(CCC)CN1 → C#C.CCCC1=NC1: 31
- C=CC([SiH3])/N=C\N(C)C → C#C.CN(C)C/N=C/[SiH3]: 46
- C=CC1CCN(C)C1=S → C#C.CN1CCC=C1S: 62
- C=C[C@]1(OC)N=NC[C@H]1CO → C#C.COC1=NNCC1CO: 31
- C=COC#CC(=S)N=C(O)O → C#C.O=C=CC(=S)N=C(O)O: -8
- C=CC(S)C=C → C#C.C/C=C\S: 35
- C=CCC(C)=[OH+] → C#C.C=C(C)[OH2+]: 58
- C=CS/C(N)=C(\N)Br → C#C.NC(=S)C(N)Br: 20
- C=CCC=[OH+] → C#C.C=C[OH2+]: 49
- C=COC1=NCC1=O → C#C.O=C1CN=C1O: 30